Computed activation energies (gas phase, electronic energies; relative to separate molecules; closed-shell steps only; from a machine-learned potential)

# NCCC1CN1
1. CC(=N)CCN; barrier 64 ± 2 kcal/mol
2. C/N=C/CCN; barrier 67 ± 1 kcal/mol
3. C=CC1CN1.N; barrier 72 ± 1 kcal/mol  (loss of ammonia)
4. NC[C@H]1C[C@H]1N; barrier 74 ± 2 kcal/mol
5. NC/C=C/CN; barrier 80 ± 2 kcal/mol
# CP(C)C.O=C/C=C/c1ccco1
1. CP(C)CC(/C=C/O)c1ccco1; barrier 75 ± 2 kcal/mol  (addition)
# C=CO.N#C/C=C/C=O
1. N#CCC(C=O)CC=O; barrier 27 ± 1 kcal/mol  (addition)
2. C[C@H](O)[C@@H](C#N)C=C=O; barrier 45 ± 1 kcal/mol  (addition)
3. O=C[C@H]1C=C=NC[C@H]1O; barrier 45 ± 1 kcal/mol  ([4+2] cycloaddition)
4. O=C/C=C/C=N/CC=O; barrier 45 ± 1 kcal/mol  (addition)
5. CC(O)N=C=C=CC=O; barrier 47 ± 1 kcal/mol  (addition)
6. C=COC(C#N)CC=O; barrier 55 ± 1 kcal/mol  (addition)
7. N=C=CC(C=O)/C=C\O; barrier 59 ± 1 kcal/mol  (addition)
# CC(=O)O.NCOc1ccccc1
1. CC(O)(O)NCOc1ccccc1; barrier 47 ± 1 kcal/mol  (addition)
2. CC(=O)OC1C=CC(OCN)=CC1; barrier 54 ± 1 kcal/mol  (addition)
# N#CC/C=C/C=O
1. N#CCC1C=CO1; barrier 52 ± 1 kcal/mol  (ring closure (ring of 4))
2. N#C/C=C/C=C\O; barrier 69 ± 1 kcal/mol  ([1,5] hydrogen shift)
3. N#CCC=C=CO; barrier 72 ± 1 kcal/mol  ([1,3] hydrogen shift)
4. O=C/C=C/C1C=N1; barrier 76 ± 2 kcal/mol
5. O=CC1=CC[C]N1; barrier 89 ± 1 kcal/mol
6. C=C/C=C\OC#N; barrier 91 ± 1 kcal/mol  ([1,5] shift of a group)
# C=CC=O.NN
1. NNC/C=C\O; barrier 16 ± 1 kcal/mol  (addition)
2. C=CC(O)NN; barrier 30 ± 1 kcal/mol  (addition)
3. NN[C@H]1C[C@H]1O; barrier 42 ± 1 kcal/mol
4. C/C=C/[O-].N=[NH2+]; barrier 46 ± 2 kcal/mol  (hydrogen transfer between molecules)
# NCO.O=CO
1. NCOC(O)O; barrier 38 ± 1 kcal/mol  (addition)
2. O.O=CNCO; barrier 42 ± 1 kcal/mol
3. NCOC=O.O; barrier 45 ± 1 kcal/mol
# C=[N+](C)[O-].CC(=O)CCN
1. CC(=O)CCNCN(C)O; barrier 24 ± 1 kcal/mol  (addition)
# C=C(C)CN.CO
1. COC(C)(C)CN; barrier 50 ± 1 kcal/mol  (addition)
2. COCC(C)CN; barrier 59 ± 1 kcal/mol  (addition)
# NN.O=C/C=C/c1ccc(F)cc1
1. NNC(CC=O)c1ccc(F)cc1; barrier 41 ± 1 kcal/mol  (addition)
2. NNC(C=O)/C=C1/C=CC(F)=CC1; barrier 47 ± 1 kcal/mol  (addition)
# CC(=C=C=O)/C=N\P
1. C/C(C=C=O)=C/N=P; barrier 15 ± 1 kcal/mol  ([1,5] hydrogen shift)
2. C[C@H]1C(=C=O)[C@@H]1N=P; barrier 37 ± 2 kcal/mol
3. CC1=CN=[PH]=C1C=O; barrier 41 ± 1 kcal/mol
# C=COC.NCC(F)(F)F
1. COC(C)NCC(F)(F)F; barrier 57 ± 1 kcal/mol  (addition)
2. CO[C@H](C)[C@@H](N)C(F)(F)F; barrier 80 ± 1 kcal/mol  (addition)
3. COCCNCC(F)(F)F; barrier 90 ± 1 kcal/mol  (addition)
4. C=CO.CC(N)C(F)(F)F; barrier 99 ± 1 kcal/mol